Computed reactions, easiest found (gas phase, no zero-point energy; reactants and products apart; closed-shell steps only; machine-learned potential, ±0.02 eV)

CSCOCNS

| product | barrier (eV) | reaction energy (eV) | kind |
|---|---|---|---|
| C=NS.CSCO | 2.59 | +0.65 |  |
| C=O.CSCNS | 2.68 | +0.66 | loss of formaldehyde |
| C=S.COCNS | 2.96 | +1.24 |  |
| CSCOC=N.S | 3.65 | -0.12 | loss of hydrogen sulfide |

C=C=C1CC1.OCC1(Br)C=C1

| product | barrier (eV) | reaction energy (eV) | kind |
|---|---|---|---|
| C=CC1(OCC2(Br)C=C2)CC1 | 2.39 | -1.59 | addition |